Easiest reactions found, calculated (gas phase, no zero-point energy; closed-shell steps only; machine-learned potential, ±0.6 kcal/mol)

CC(C)[C@H]1CC[C@H](N)C1
* CC(C)C(C)CCC=N, energy change +12 kcal/mol   barrier 96 kcal/mol
* CCC(CC=N)C(C)C, energy change +12 kcal/mol   barrier 99 kcal/mol